Isomers, calculated energies in kJ/mol (electronic energies, gas phase; best shapes found; machine-learned potential, ±2 kJ/mol)

isomer,energy
C/N=C/C(Cl)=C=O,0
C/N=C\C(Cl)=C=O,12
CC1N=C1C(=O)Cl,24
C=NC=C=C(O)Cl,95
CN1C=C1C(=O)Cl,180